Loss of water, calculated (gas phase, electronic energies; products apart; closed-shell steps only; machine-learned potential)

(barrier, reaction energy; eV)
NC1(O)CCC1=S | N=C1CCC1=S.O | 2.64 ± 0.02 | 0.59 ± 0.02
OC1(F)C=C(F)CN1 | Fc1c[nH]c(F)c1.O | 2.69 ± 0.02 | 0.41 ± 0.02
C/C=C(\C)OC(C)(O)CCC | C=C(CCC)O/C(C)=C/C.O | 2.81 ± 0.02 | 0.73 ± 0.02
C=C1C(C)COCP1O | C=C1P=COCC1C.O | 3.00 ± 0.03 | 1.04 ± 0.03
CCN(O)C(Cl)OC | C/C=N\C(Cl)OC.O | 3.04 ± 0.03 | -0.89 ± 0.02
CCCCC#CCO | C=C=C=CCCC.O | 3.24 ± 0.01 | 0.78 ± 0.01
CCCC(O)C=S | CCCC=C=S.O | 3.32 ± 0.02 | 0.67 ± 0.02
CC(O)(CO)CCN | C/C(=C/O)CCN.O | 3.40 ± 0.02 | 0.51 ± 0.02
C=NC1CC/C(=C(\C)O)S1 | C=C=C1CCC(N=C)S1.O | 3.65 ± 0.03 | 1.35 ± 0.03
CC/C=C(\F)C(O)Cl | C/C=C/C(F)=C/Cl.O | 3.85 ± 0.02 | 0.52 ± 0.02